Reactions found by calculation (gas phase, electronic energies; products apart; ±0.8 kcal/mol)

C[C@@](C#N)(/C=C/O)[C@@:1](C)([OH:2])[F:3] → CC(C#N)(/C=C/O)[C:1](C)=[O:2].[FH:3] (loss of hydrogen fluoride): broken C1-F3, O2-H4; formed F3-H4; barrier 43.3 kcal/mol, ΔE 10.1 kcal/mol

C[C@@:1](F)([OH:2])[C@:3](C)(C#N)/C=C/O → C[C:1](F)=[O:2].C[CH:3](C#N)/C=C/O (fragmentation): broken C1-C3, O2-H4; formed C3-H4; barrier 87.1 kcal/mol, ΔE 5.3 kcal/mol